Loss of hydrogen cyanide, calculated barrier and reaction energy (gas phase, electronic energies; products apart; closed-shell steps only)

barrier, reaction energy in kcal/mol
C=C=C(C)P(C)C=N → C#N.C=C/C(C)=P\C: 33.6 ± 0.6, -3.1 ± 0.6
C=NC(C)(O)C(=S)CC → C#N.CC/C(S)=C(\C)O: 34.1 ± 0.6, 4.7 ± 0.6
C=C(CC=N)/C(C)=C\N → C#N.C=C(C)/C(C)=C\N: 40.2 ± 0.6, 8.1 ± 0.6
C=N[C@H]1N=NC(=S)O[C@@H]1C → C#N.CC1C=NNC(=S)O1: 42.0 ± 0.7, -18.3 ± 0.7
CP12=NC1C2C=N → C#N.CP12=CC1N2: 47.3 ± 0.5, 11.7 ± 0.5
CP12=NC1C2C=N → C#N.C/P=C/C=N: 54.3 ± 0.7, 13.1 ± 0.5
C=NNCCN(C)C → C#N.CN(C)CCN: 58.1 ± 0.6, -11.4 ± 0.6
N#CC1(CO)C=CCNS1 → C#N.OCC1=CC=CNS1: 66.0 ± 0.7, 24.7 ± 0.7
CCO[SiH2]N(C)C#N → C#N.C=N[SiH2]OCC: 91.9 ± 2.1, 27.4 ± 0.6
CC[C@](C)(C=N)[C@@H](N)Br → C#N.CC[C@@H](C)[C@@H](N)Br: 99.3 ± 0.7, 8.1 ± 0.6